Calculated reactions, lowest barriers found (gas phase, no zero-point energy; products apart; from a machine-learned potential)

NC1=CCN[C]1
- C=CC(N)=C=N: reaction energy -2.0 ± 0.4 kcal/mol; activation energy 33.5 ± 0.5 kcal/mol  (ring opening)
- NC1=CCN=C1: reaction energy -30.9 ± 0.4 kcal/mol; activation energy 46.0 ± 0.4 kcal/mol  ([1,2] hydrogen shift)
- [NH-]C1=CC[NH+]=C1: reaction energy 8.2 ± 0.5 kcal/mol; activation energy 49.7 ± 0.4 kcal/mol  ([1,3] hydrogen shift)
- NC1=C[C@@H]2N[C@H]12: reaction energy 22.6 ± 0.4 kcal/mol; activation energy 77.2 ± 0.4 kcal/mol

C=N[C@@H](/C=C/N)C[C@H](N)F
- C=NC(/C=C/N)CC=N.F: reaction energy 17.5 ± 0.7 kcal/mol; activation energy 39.6 ± 0.7 kcal/mol  (loss of hydrogen fluoride)
- N/C=C/[C@H]1C[C@@H](F)NCN1: reaction energy -8.1 ± 0.7 kcal/mol; activation energy 60.5 ± 0.7 kcal/mol
- C=N[C@@H](CC=N)C[C@H](N)F: reaction energy -0.8 ± 0.7 kcal/mol; activation energy 67.1 ± 0.7 kcal/mol  ([1,3] hydrogen shift)
- C=N[C@@H]1C[C@@H](F)N[C@@H]1CN: reaction energy -6.9 ± 0.7 kcal/mol; activation energy 76.6 ± 0.7 kcal/mol
- CN1[C@H](C[C@H](N)F)[C@@H]1C=N: reaction energy 12.2 ± 0.7 kcal/mol; activation energy 77.7 ± 0.7 kcal/mol

C=CN(C)NC(Cl)C(=C)C
- C/C=N/C.C=C(C)C(=N)Cl: reaction energy -17.3 ± 0.7 kcal/mol; activation energy 43.3 ± 0.7 kcal/mol
- C/C=N\C.C=C(C)C(=N)Cl: reaction energy -13.8 ± 0.7 kcal/mol; activation energy 48.6 ± 0.9 kcal/mol

C=C(O[SiH2]Cl)C(=O)C(=O)C#N
- C=C1O[Si@@H](Cl)O[C@@H]1C(=O)C#N: reaction energy -40.6 ± 0.8 kcal/mol; activation energy 49.4 ± 0.8 kcal/mol
- C=C(/[O+]=[Si-]/Cl)C(=O)C(O)C#N: reaction energy 3.9 ± 0.8 kcal/mol; activation energy 51.4 ± 0.8 kcal/mol
- CC1=C(C(=O)C#N)O[SiH](Cl)O1: reaction energy -48.5 ± 0.8 kcal/mol; activation energy 57.9 ± 0.8 kcal/mol
- C=C1O[SiH](Cl)O/C1=C(\O)C#N: reaction energy -42.5 ± 0.8 kcal/mol; activation energy 58.8 ± 0.8 kcal/mol